Easiest reactions found, calculated (gas phase, no zero-point energy; reactants and products apart; closed-shell steps only)

Reactant: C[C@@H]1N[C@@H](C)C1(N)C=O
Product: C=CNC(C)/C(N)=C\O
Barrier: 45.3 ± 0.6 kcal/mol
Reaction energy: +7.6 ± 0.6 kcal/mol

Reactant: C[C@@H]1N[C@@H](C)C1(N)C=O
Product: C=O.CC1=C(N)C(C)N1
Barrier: 62.0 ± 0.6 kcal/mol
Reaction energy: +32.9 ± 0.6 kcal/mol

Reactant: C[C@@H]1N[C@@H](C)C1(N)C=O
Product: C=C[C@](N)(C=O)[C@H](C)N
Barrier: 68.9 ± 0.7 kcal/mol
Reaction energy: -3.9 ± 0.7 kcal/mol

Reactant: C[C@@H]1N[C@@H](C)C1(N)C=O
Product: CCNC(C)C(=N)C=O
Barrier: 89.9 ± 0.7 kcal/mol
Reaction energy: -4.3 ± 0.6 kcal/mol

Reactant: CCC1CC(O)=CCO1
Product: C/C=C/C/C(O)=C\CO
Barrier: 80.8 ± 0.4 kcal/mol
Reaction energy: +14.7 ± 0.4 kcal/mol

Reactant: CCC1CC(O)=CCO1
Product: CCC(C)OCC=C=O
Barrier: 91.1 ± 0.4 kcal/mol
Reaction energy: +14.4 ± 0.4 kcal/mol

Reactant: O=C1C[C@@]12P[C@@H]2O
Product: C=C1PC1O.[C-]#[O+]
Barrier: 27.3 ± 0.5 kcal/mol
Reaction energy: -10.9 ± 0.5 kcal/mol

Reactant: O=C1C[C@@]12P[C@@H]2O
Product: O=C1C/C(=C/O)P1
Barrier: 35.6 ± 2.1 kcal/mol
Reaction energy: -32.0 ± 0.5 kcal/mol

Reactant: O=C1C[C@@]12P[C@@H]2O
Product: CC(=O)C1=PC1O
Barrier: 52.7 ± 2.1 kcal/mol
Reaction energy: -23.0 ± 0.5 kcal/mol

Reactant: N#C[C-]1[S+]2OC12Cl.N/C=C/C=C/P
Product: N#C[C@@]12SO[C@]1(Cl)[C@@H](N)C=C[C@H]2P
Barrier: 18.1 ± 1.0 kcal/mol
Reaction energy: -35.5 ± 0.9 kcal/mol

Reactant: N#C[C-]1[S+]2OC12Cl.N/C=C/C=C/P
Product: N=CC(/C=C/P)C(=N)[C-]1[S+]2OC12Cl
Barrier: 35.0 ± 0.9 kcal/mol
Reaction energy: -8.9 ± 0.9 kcal/mol

Reactant: N#C[C-]1[S+]2OC12Cl.N/C=C/C=C/P
Product: N#C[C@@H]1SO[C@@]1(Cl)[C@@H](C=N)/C=C/P
Barrier: 38.0 ± 0.9 kcal/mol
Reaction energy: -20.0 ± 0.9 kcal/mol

Reactant: N#C[C-]1[S+]2OC12Cl.N/C=C/C=C/P
Product: N#C[C@@]1([C@H](C=N)/C=C/P)SO[C@H]1Cl
Barrier: 40.7 ± 0.9 kcal/mol
Reaction energy: -21.9 ± 0.9 kcal/mol

Reactant: C=NC(=O)N=O.FC1=NCN=N1
Product: O=NC(=O)NCn1ncnc1F
Barrier: 14.9 ± 2.2 kcal/mol
Reaction energy: -59.6 ± 2.2 kcal/mol

Reactant: C=NC(=O)N=O.FC1=NCN=N1
Product: C=NC(=O)N(O)C1(F)N=CN=N1
Barrier: 21.5 ± 0.8 kcal/mol
Reaction energy: -28.9 ± 0.8 kcal/mol

Reactant: C#CCC(=C)NN
Product: C#CC/C(C)=[NH+]/[NH-]
Barrier: 43.5 ± 0.5 kcal/mol
Reaction energy: +12.2 ± 0.5 kcal/mol

Reactant: C#CCC(=C)NN
Product: C=C1C[C-]=C[NH+]1N
Barrier: 46.3 ± 0.5 kcal/mol
Reaction energy: +44.3 ± 0.5 kcal/mol

Reactant: C#CCC(=C)NN
Product: C#CC/C(C)=N\N
Barrier: 60.5 ± 0.5 kcal/mol
Reaction energy: -9.3 ± 0.5 kcal/mol

Reactant: C#CCC(=C)NN
Product: NNC1=CC=CC1
Barrier: 71.6 ± 0.5 kcal/mol
Reaction energy: -32.2 ± 0.5 kcal/mol

Reactant: C#CCC(=C)NN
Product: C=C(NN)C1C=C1
Barrier: 76.4 ± 0.5 kcal/mol
Reaction energy: +19.6 ± 0.5 kcal/mol

Reactant: C#CCC(=C)NN
Product: C#CNN.C=C=C
Barrier: 81.7 ± 0.5 kcal/mol
Reaction energy: +46.3 ± 0.5 kcal/mol